Computed activation energies (electronic energies, gas phase; relative to separate molecules; closed-shell steps only; from a machine-learned potential, ±0.6 kcal/mol)

reaction, barrier (kcal/mol)
CC(=O)N[C@H]1O[C@@H]1CF>>CC(=O)/N=C/C(O)CF  42.2
C/C(C#N)=C\O.[O-]C(F)=C=[NH+]P>>C/C(C#N)=C\O/C(NP)=C(\O)F  9.7
N[C@H]1C=C(F)[C@@H](F)C=N1>>N[C-]1C=C(F)C(F)C=[NH+]1  55.7
N[C@H]1C=C(F)[C@@H](F)C=N1>>N=C/C=C(/F)C(F)C=N  59.8
N[C@H]1C=C(F)[C@@H](F)C=N1>>N[C@H]1[C@@H]2C(F)=C(F)CN12  70.0
N[C@H]1C=C(F)[C@@H](F)C=N1>>F[C@H]1[C@@H]2N[C@@H]2N=C[C@@H]1F  82.4
N[C@H]1C=C(F)[C@@H](F)C=N1>>C=C(F)C(F)/C=N\C=N  85.5
Fc1ccc(C2CO2)cc1.c1ccoc1>>F[C@@]12C=C[C@@]([C@H]3CO3)(C=C1)[C@@H]1C=CO[C@@H]12  42.5
Fc1ccc(C2CO2)cc1.c1ccoc1>>Fc1ccc([C@H]2CO2)c([C@@H]2C=CCO2)c1  59.2